Easiest reactions found, calculated (electronic energies, gas phase; relative to separate molecules; machine-learned potential)

CCc1ccoc1.O=CC(=O)N=O

| product | barrier (kJ/mol) | reaction energy (kJ/mol) |
|---|---|---|
| CCC1=CO[C@@H]2[C@H]1O[C@]1(N=O)O[C@H]21 | 138 ± 9 | +2 ± 9 |
| CCC1=CO[C@H]2O[C@]3(N=O)O[C@@H]3[C@@H]12 | 152 ± 9 | -18 ± 9 |
| CC[C@]12C=CO[C@H]1OC1=NOO[C@H]12 | 176 ± 9 | +61 ± 9 |

C[BH2-]/[O+]=C\c1ccc(F)cc1

| product | barrier (kJ/mol) | reaction energy (kJ/mol) |
|---|---|---|
| CBO/C=C1/C=CC(F)=CC1 | 91 ± 3 | -65 ± 3 |